Loss of hydrogen chloride, calculated barrier and reaction energy (electronic energies, gas phase; products apart; closed-shell steps only; machine-learned potential, ±0.7 kcal/mol)

barrier, reaction energy in kcal/mol
C/C=C/[C@@H](C)[C@](O)(Cl)CC>>C/C=C/C(C)=C(/O)CC.Cl  36  17
C=C(Cl)C(CC)=C(C)C>>C=C=C(CC)C(=C)C.Cl  51  27
O=C=C=C1OC(Cl)CC1=O>>Cl.O=C=C=C1OC=CC1=O  49  13
C=C1CCCC(Cl)C1=O>>C=C1CCC=CC1=O.Cl  57  12
C[C@@]1(Cl)CO[C@]1(N)[C@](F)(P)Cl>>C[C@@]1(Cl)COC(=N)[C@@]1(F)P.Cl  50  -10
C[C@@H](Cl)[C@H](Br)C#N>>C=CC(Br)C#N.Cl  61  20